Calculated reactions, lowest barriers found (gas phase, electronic energies; reactants and products apart; closed-shell steps only)

product, reaction energy, barrier (kcal/mol)

C1NC12CN2.C=CCCSS
C[C@@H](CCSS)N1C[C@@]12CN2	-22.2 ± 0.8	60.9 ± 0.8  (addition)


C=C(O)C(C)(C)CP
CC1(C)CPC1(C)O	-3.6 ± 0.6	49.7 ± 2.1
CC1(C)CPCC1O	-18.0 ± 0.6	56.0 ± 2.1
CC(=O)C(C)(C)CP	-11.2 ± 0.6	56.9 ± 0.6  ([1,3] hydrogen shift)
CC1(C)[C@@H](P)[C@]1(C)O	8.5 ± 0.6	77.0 ± 2.1
C[C@@]1(CP)C[C@]1(C)O	9.6 ± 0.6	82.8 ± 2.1
C#CC(C)(C)CP.O	29.7 ± 0.6	83.3 ± 0.6  (loss of water)
C.CC1(CP)CC1=O	33.4 ± 0.6	86.0 ± 0.6  (loss of methane)
C=C=O.CC(C)CP	17.0 ± 0.6	92.1 ± 0.6  (loss of ketene)


CS(=O)(=O)Cc1ccc(C(F)(F)F)cc1
C=S(=O)(O)Cc1ccc(C(F)(F)F)cc1	46.1 ± 1.1	64.2 ± 1.1  ([1,3] hydrogen shift)


O=CN(CO)OC(F)[SiH3]
C=O.O/C=N/OC(F)[SiH3]	24.9 ± 0.6	29.8 ± 0.6  (loss of formaldehyde)
O/C=N/CO.O=C(F)[SiH3]	-30.4 ± 0.6	39.9 ± 0.6
O/C=N\CO.O=C(F)[SiH3]	-30.5 ± 0.6	43.3 ± 0.6
C=O.O=CNOC(F)[SiH3]	21.9 ± 0.6	62.6 ± 0.7  (loss of formaldehyde)
O[C@@H]1OCN1O[C@@H](F)[SiH3]	19.9 ± 0.6	64.3 ± 0.7


C=C(C)C1(N=O)CPCS1
C/C(CN=O)=C1/CPCS1	-2.1 ± 0.7	19.1 ± 2.1  ([1,3] shift of a group)
C=C(C)C1=CPCS1.N=O	21.6 ± 0.7	41.0 ± 0.7
CC(C)=C(CPC=S)N=O	12.2 ± 0.7	46.9 ± 0.7
C#CC.O/N=C1/CPCS1	16.6 ± 0.7	58.8 ± 0.7


C1=C2SCCC12.C=C(P)C1=CC1
C1=C(C2=[PH2][C@@H]3[C@H]4CCS[C@]43C2)C1	-50.6 ± 0.9	11.4 ± 0.8  ([3+2] cycloaddition)


C/C=C(\OC(C)Cl)P(S)NC
CC[C@@]1(O[C@@H](C)Cl)SP1NC	-7.4 ± 0.8	44.6 ± 0.8
C=CCl.CCC(=O)P(S)NC	9.4 ± 0.8	48.0 ± 0.8
C/C=C\OC(C)Cl.CNP=S	2.1 ± 0.8	53.1 ± 0.8


C=NC1CC12C(=O)CCC2=O
O=C1CCC2=C1CC=NCO2	-14.3 ± 0.8	14.8 ± 0.8  ([3,3] sigmatropic shift)
O=C1CC=C2OCN[C@@H]3C[C@]123	4.2 ± 0.8	51.8 ± 0.9
C=N[C@@H]1C[C@@]12C(=O)CC=C2O	5.6 ± 0.8	75.4 ± 0.8  ([1,3] hydrogen shift)


CN1C=CN1N=O.O=NC1OC1=O
C[N+]1=CC(O/N=C/C(=O)[O-])N1N=O	-26.2 ± 0.9	28.1 ± 1.0


CCN(C)[SiH](C)CC
C=C.CC[SiH](C)NC	20.0 ± 0.6	71.3 ± 0.6  (loss of ethylene)
C=NCC.CC[SiH2]C	38.6 ± 0.6	87.8 ± 0.6
C.C/C=[SiH]\N(C)CC	48.9 ± 0.6	89.5 ± 0.6  (loss of methane)
C.C/C=[SiH]/N(C)CC	48.9 ± 0.6	96.0 ± 0.6  (loss of methane)
CCN(C)[Si](C)(C)C	-13.3 ± 0.6	109.9 ± 2.1


NO[C@@H]1C(=O)C[C@H]1F
N.O=C1CC(F)C1=O	-26.7 ± 0.6	51.6 ± 0.6  (loss of ammonia)


C=C(N)[C@@](C)(N=O)[C@@H](C)CO
C=C([NH-])[C@@](C)([NH+]=O)[C@@H](C)CO	29.1 ± 2.1	39.1 ± 2.1  ([1,4] hydrogen shift)
C/C(N)=C(/C)N=O.C/C=C/O	7.0 ± 0.8	51.2 ± 0.8
C[C@H]1CO[C@](C)(N)[C@@]1(C)N=O	-13.8 ± 0.8	52.2 ± 0.8
CC(=N)[C@@](C)(N=O)[C@@H](C)CO	-2.0 ± 0.8	66.2 ± 0.8  ([1,3] hydrogen shift)
[CH-]=C([NH3+])[C@@](C)(N=O)[C@@H](C)CO	74.2 ± 0.8	78.6 ± 0.8  ([1,3] hydrogen shift)